Computed reactions, easiest found (electronic energies, gas phase; reactants and products apart; closed-shell steps only; machine-learned potential)

Start: C=C(C)C(F)=C=C=O
* CC1=C(F)C(=C=O)C1, barrier 42 ± 1 kcal/mol, energy change 5 ± 1 kcal/mol  (ring closure (ring of 4))
* CC1=C(F)C#COC1, barrier 69 ± 1 kcal/mol, energy change 63 ± 1 kcal/mol  (ring closure (ring of 6))
* C#CC.O=CC#CF, barrier 93 ± 1 kcal/mol, energy change 67 ± 1 kcal/mol
* C=C1CC(O)=C=C1F, barrier 94 ± 1 kcal/mol, energy change 21 ± 1 kcal/mol


Start: C=CCC(=C)C.CC1=C2PC12
* C=C(C)C[C@@H](C)[C@@]1(C)C2=P[C@H]21, barrier 15 ± 1 kcal/mol, energy change -30 ± 1 kcal/mol  (addition)
* C=C(C)CCCP1C2=C(C)C21, barrier 35 ± 1 kcal/mol, energy change -34 ± 1 kcal/mol  (addition)


Start: CN(C)[C@@](C)(O)[C@](O)(F)[SiH3]
* CN(C)[C@@](C)(O)[C@H](O)[SiH2]F, barrier 24 ± 1 kcal/mol, energy change -40 ± 1 kcal/mol
* CC(=O)C(O)(F)[SiH3].CNC, barrier 42 ± 1 kcal/mol, energy change 14 ± 1 kcal/mol  (loss of dimethylamine)
* CN(C)C(C)(O)C(=O)[SiH3].F, barrier 44 ± 1 kcal/mol, energy change 7 ± 1 kcal/mol  (loss of hydrogen fluoride)
* C=C(N(C)C)C(O)(F)[SiH3].O, barrier 77 ± 1 kcal/mol, energy change 18 ± 1 kcal/mol  (loss of water)
* C.CN(C)C(=O)C(O)(F)[SiH3], barrier 78 ± 1 kcal/mol, energy change -3 ± 1 kcal/mol  (loss of methane)


Start: C=C=C(C=C)C(C)(C)O
* C=C1CC=C1C(C)(C)O, barrier 35 ± 1 kcal/mol, energy change -6 ± 1 kcal/mol  (ring closure (ring of 4))
* C=CC#CC.CC(C)=O, barrier 42 ± 1 kcal/mol, energy change 8 ± 1 kcal/mol  (loss of acetone)
* C#C/C(=C\C)C(C)(C)O, barrier 49 ± 1 kcal/mol, energy change -3 ± 1 kcal/mol  ([1,5] hydrogen shift)
* C=C(C)O.C=CC#CC, barrier 61 ± 1 kcal/mol, energy change 19 ± 1 kcal/mol
* C=CC1(C=C)CC1(C)O, barrier 66 ± 2 kcal/mol, energy change 0 ± 1 kcal/mol
* C#CC(C=C)=C(C)C.O, barrier 70 ± 1 kcal/mol, energy change 11 ± 1 kcal/mol  (loss of water)
* C=CC1=C(C)OC1(C)C, barrier 72 ± 1 kcal/mol, energy change -12 ± 1 kcal/mol
* C=C=CC=C.CC(C)=O, barrier 80 ± 1 kcal/mol, energy change 9 ± 1 kcal/mol  (loss of acetone)


Start: NOC(N)(O)F
* F.NOC(N)=O, barrier 22 ± 1 kcal/mol, energy change -6 ± 1 kcal/mol  (loss of hydrogen fluoride)
* F.N=C(O)ON, barrier 31 ± 1 kcal/mol, energy change 12 ± 1 kcal/mol  (loss of hydrogen fluoride)
* N.NOC(=O)F, barrier 39 ± 1 kcal/mol, energy change 6 ± 1 kcal/mol  (loss of ammonia)


Start: CCCP(C)Cl.N#CC=C1SS1
* CCCP(Cl)SS/C(C)=C\C#N, barrier 80 ± 2 kcal/mol, energy change -40 ± 1 kcal/mol


Start: CC1=COCNC1=O
* C=N.CC(=C=O)C=O, barrier 45 ± 1 kcal/mol, energy change 41 ± 1 kcal/mol  (retro-[4+2] cycloaddition)
* CC1=COCN=C1O, barrier 46 ± 1 kcal/mol, energy change 9 ± 1 kcal/mol  ([1,3] hydrogen shift)
* C=C1[C@@H]2OCN[C@]12O, barrier 69 ± 1 kcal/mol, energy change 61 ± 1 kcal/mol
* CC1=C([O-])[NH+]=COC1, barrier 69 ± 1 kcal/mol, energy change 33 ± 1 kcal/mol  (hydrogen shift)
* C=NC(=O)C(C)C=O, barrier 72 ± 1 kcal/mol, energy change 17 ± 1 kcal/mol
* C/C(C=O)=C/OC=N, barrier 84 ± 1 kcal/mol, energy change 23 ± 1 kcal/mol


Start: CCCC[Si@@H]1C[C@H]1N
* CCCC[SiH-]CC=[NH2+], barrier 19 ± 1 kcal/mol, energy change 17 ± 1 kcal/mol  (ring opening)
* CCCC[Si-]1CC1[NH3+], barrier 49 ± 1 kcal/mol, energy change 38 ± 1 kcal/mol  ([1,3] hydrogen shift)
* NCC[SiH]1CCCC1, barrier 61 ± 1 kcal/mol, energy change -33 ± 1 kcal/mol
* CCCC[SiH]1C=C1.N, barrier 62 ± 1 kcal/mol, energy change 17 ± 1 kcal/mol  (loss of ammonia)
* CCCC[SiH](C)C=N, barrier 62 ± 1 kcal/mol, energy change -22 ± 1 kcal/mol


Start: N[C@@]1(C=O)[C@@H]2OC[C@@]21Br
* C=C(Br)C(N)(C=O)C=O, barrier 35 ± 2 kcal/mol, energy change -30 ± 1 kcal/mol
* NC(=C=O)[C@@H]1OC[C@H]1Br, barrier 42 ± 2 kcal/mol, energy change -12 ± 1 kcal/mol
* C=O.N/C(C=O)=C/[C]Br, barrier 67 ± 2 kcal/mol, energy change 31 ± 1 kcal/mol  (loss of formaldehyde)
* C=O.NC1(C=O)C=C1Br, barrier 68 ± 2 kcal/mol, energy change 24 ± 1 kcal/mol  (retro-[2+2] cycloaddition)


Start: C=C(C=C=O)NN
* NNC1=CC(=O)C1, barrier 21 ± 1 kcal/mol, energy change -6 ± 1 kcal/mol  (ring closure (ring of 4))
* C=C(/C=C/[O-])N=[NH2+], barrier 49 ± 2 kcal/mol, energy change 36 ± 2 kcal/mol  ([1,4] hydrogen shift)
* CC1=N[NH2+]C([O-])=C1, barrier 56 ± 1 kcal/mol, energy change -21 ± 1 kcal/mol
* Cc1cc(=O)[nH][nH]1, barrier 58 ± 1 kcal/mol, energy change -40 ± 1 kcal/mol
* CC1=CC(=O)N1N, barrier 65 ± 1 kcal/mol, energy change -3 ± 1 kcal/mol
* NN=C1CC(=O)C1, barrier 70 ± 1 kcal/mol, energy change -6 ± 1 kcal/mol
* C=C1CC(=O)NN1, barrier 71 ± 1 kcal/mol, energy change -26 ± 1 kcal/mol


Start: CCCC(Cl)(OC)C(C)(C)Br
* CCCC(=O)C(C)(C)Br.CCl, barrier 68 ± 1 kcal/mol, energy change -1 ± 1 kcal/mol  (loss of chloromethane)
* CC/C=C(/Cl)C(C)(C)Br.CO, barrier 73 ± 1 kcal/mol, energy change 22 ± 1 kcal/mol  (loss of methanol)
* C=C.COC(C)(Cl)C(C)(C)Br, barrier 93 ± 2 kcal/mol, energy change 25 ± 1 kcal/mol  (loss of ethylene)
* CC(C)Br.CC/C=C(/Cl)OC, barrier 109 ± 1 kcal/mol, energy change 23 ± 1 kcal/mol


Start: CNSC1=C=[NH+]S[N-]1
* CNSc1cnsn1, barrier 39 ± 1 kcal/mol, energy change -43 ± 1 kcal/mol  ([1,2] hydrogen shift)
* CNSC1=C=NSN1, barrier 67 ± 1 kcal/mol, energy change 18 ± 1 kcal/mol  ([1,2] shift of a group)